Loss of hydrogen sulfide, calculated reaction energy and barrier (electronic energies, gas phase; products apart; closed-shell steps only)

reaction energy, barrier in kJ/mol
- C[Si@H](F)[C@](C)(S)C#N → C=C(C#N)[SiH](C)F.S: 75 ± 2, 270 ± 2
- CC(CS)C(O)O → C=C(C)C(O)O.S: 89 ± 2, 301 ± 2
- O[C@H]1SC[C@H]1S → OC1C=CS1.S: 109 ± 2, 316 ± 2
- CCC1=C(Cl)C(S)OC1 → CCc1cocc1Cl.S: 18 ± 3, 182 ± 3
- C/C(F)=C/C(C)S → C=C/C=C(/C)F.S: 74 ± 2, 258 ± 9
- O=C(S)C1CC1 → O=C=C1CC1.S: 184 ± 2, 291 ± 2
- C=N/C(O)=C(/CC)CS → C=NC(=O)C(=C)CC.S: 30 ± 3, 224 ± 3
- C/C(F)=C/C(C)S → C=C(F)/C=C\C.S: 89 ± 2, 277 ± 2
- CNC(S)(C=O)CS → CN/C(C=O)=C\S.S: 42 ± 2, 165 ± 2
- OCC(CS)CBr → C=C(CO)CBr.S: 84 ± 2, 313 ± 2
- C=C(O)C(C)(C)C(O)(S)OC → C=C(O)C(C)(C)C(=O)OC.S: -31 ± 3, 144 ± 3
- C[C@H](CF)[C@@H](O)S → CC(C=O)CF.S: 51 ± 2, 200 ± 2